Computed activation energies (gas phase, no zero-point energy; ±0.5 kcal/mol)

{"reactant": "COC1NC12CC2", "reactions_kcal_mol": [{"product": "CO/C=[NH+]/[C-]1CC1", "barrier": 48, "type": "ring opening"}, {"product": "C1=NC12CC2.CO", "barrier": 65, "type": "loss of methanol"}, {"product": "CNC1(C=O)CC1", "barrier": 72}, {"product": "CCC1=NC1OC", "barrier": 80}]}